Computed reactant, transition state and product (gas phase, electronic energies; ±2 kJ/mol)

C/C=C(/O)C(C)=N → C=C/C(O)=C(/C)N ([1,5] hydrogen shift)

Start (Å)
C 1.394 -1.066 1.377
C -0.044 -1.197 0.989
C -0.689 -0.484 0.060
O -2.053 -0.648 -0.056
C -0.083 0.566 -0.799
C -0.846 1.851 -0.944
N 1.032 0.432 -1.409
H 1.969 -1.938 1.056
H 1.859 -0.180 0.951
H 1.487 -1.010 2.461
H -0.648 -1.909 1.538
H -2.326 -0.422 -0.947
H -1.130 2.242 0.031
H -0.230 2.571 -1.475
H -1.767 1.701 -1.508
H 1.405 -0.502 -1.244

Saddle point (Å), 179 kJ/mol above the start
C 1.409 -1.109 1.206
C -0.004 -1.083 1.194
C -0.770 -0.544 0.164
O -2.129 -0.591 0.326
C -0.149 0.371 -0.692
C -0.878 1.611 -1.123
N 1.201 0.335 -0.860
H 1.942 -1.702 0.470
H 1.590 0.018 0.348
H 1.865 -1.175 2.187
H -0.550 -1.242 2.117
H -2.545 -0.088 -0.377
H -1.672 1.896 -0.432
H -0.151 2.418 -1.188
H -1.311 1.487 -2.117
H 1.477 -0.597 -1.146

Product (Å), 27 kJ/mol from the start
C 1.106 -1.710 1.429
C 0.069 -0.881 1.585
C -0.644 -0.166 0.523
O -2.005 -0.201 0.771
C -0.092 0.512 -0.500
C -0.885 1.252 -1.533
N 1.302 0.698 -0.638
H 1.505 -1.952 0.454
H 1.836 0.148 0.016
H 1.559 -2.189 2.285
H -0.340 -0.728 2.577
H -2.459 0.343 0.125
H -1.915 1.451 -1.240
H -0.414 2.214 -1.727
H -0.920 0.701 -2.476
H 1.625 0.515 -1.577

Bond lengths, start to saddle to product (Å; atoms in order): C1-H9 1.09, 1.43, 2.45; N7-H9 2.57, 1.31, 1.01